Isomers, calculated energies in kcal/mol (electronic energies, gas phase; best shapes found; from a machine-learned potential, ±0.6 kcal/mol)

C=C=CC(=C)C=N < C=C=CC(C)=C=N < C=C/C=C1/CC1=N < C=C/C=C1C=C\1N ≈ C=C/C=C1C=C/1N < C#C/C=C1/CC1N < C=C=CC1=C(N)C1
0, 6, 15, 18, 18, 25, 31

CC1(F)C=NCC1=O < C/C(F)=C1/CN=CO1 < C/C(F)=C\C=N/C=O < C[C@@]1(F)[C@H]2N=CO[C@H]21 < [C-]#[N+]C/C(O)=C(/C)F < C/C(F)=C1/CN[C]O1
0, 7, 8, 19, 25, 33

COC(=O)COB(O)O < COC1(O)COB(O)O1 < CO/C(O)=C\OB(O)O ≈ O=C(CO)OCB(O)O
0, 9, 29, 29

C[C@H]1CSC(=S)[C@H]1O < CC1COC(=S)SC1 < C[C@H]1CS[C@@]2(S)O[C@@H]12 < C[C@@H](CS)[C@@H]1OC1=S
0, 9, 25, 37